Calculated barriers (gas phase, no zero-point energy; relative to separate molecules; ±0.7 kcal/mol)

**C/C([SiH3])=C(\N)CC(F)C=O**

| product | barrier (kcal/mol) | kind |
|---|---|---|
| C/C([SiH3])=C1/C[C@@H](F)[C@H](O)N1 | 33.9 |  |
| C[C@@]1([SiH3])C(=N)C[C@H](F)[C@H]1O | 35.7 |  |
| C[C@@]1([SiH3])OC[C@@H](F)CC1=N | 65.4 |  |
| C/C([SiH2]F)=C(\N)CCC=O | 69.2 |  |

* * *

**C=CSC(Cl)C(=C)C**

| product | barrier (kcal/mol) | kind |
|---|---|---|
| C/C(=C\Cl)CCC=S | 24.0 | [3,3] sigmatropic shift |
| C=C1C[C@@H](C)S[C@H]1Cl | 44.1 |  |

* * *

**CC#Cc1cn(O)ooo1.ClC1=C=NCN1**

| product | barrier (kcal/mol) | kind |
|---|---|---|
| C=C=C(c1cn(O)ooo1)C1(Cl)C=NCN1 | 8.3 | addition |

* * *

**N=CC#CC(=O)P(N)CO**

| product | barrier (kcal/mol) | kind |
|---|---|---|
| N/P=C\O.N=CC=C=C=O | 41.6 |  |
| N=C=C=C=C(O)P(N)CO | 63.8 | [1,5] hydrogen shift |
| N=C=C=C=C=O.NPCO | 73.0 |  |